Calculated relative energies of isomers, kcal/mol (gas phase, no zero-point energy; best shapes found)

| isomer | energy |
|---|---|
| C=CCc1cccc(/C=C/F)c1 | 0.0 |
| C=C/C=C1C=C(/C=C/F)C=CC\1 | 24.1 ± 0.8 |
| F/C=C/[C@]12C=C[C@@H]3C(=C1)C[C@@H]3C2 | 64.5 ± 0.8 |
| C=CCC1=C[C@H]2[C@@H](F)[C@H]3C(=C1)[C@@H]23 | 80.1 ± 0.9 |

---

| isomer | energy |
|---|---|
| CCC1(F)OCC(=S)O1 | 0.0 |
| CCC(=O)OCC(F)=S | 3.4 ± 0.7 |
| CCC(=O)O/C=C(\F)S | 13.6 ± 0.7 |
| C/C=C1\OCC(F)(S)O1 | 22.2 ± 0.7 |
| C=C(F)SOC(=O)CC | 23.5 ± 0.7 |

---

| isomer | energy |
|---|---|
| C/C=C(\Br)C(N)(CC)NO | 0.0 |
| CC[C@]1(N)N(O)[C@@]1(Br)CC | 9.6 ± 0.7 |
| C/C=C(\Br)C([NH3+])(CC)[N-]O | 52.5 ± 0.7 |

---

| isomer | energy |
|---|---|
| C=CC(=N)CCCC | 0.0 |
| C=C[C@]1(N)CC[C@@H]1C | 10.9 ± 0.6 |
| C=C[C@]1(N)CC[C@H]1C | 11.1 ± 0.6 |
| C=C=C(N)CCCC | 18.1 ± 0.6 |

---

| isomer | energy |
|---|---|
| CC1CCC(C)(C)O1 | 0.0 |
| C[C@H]1C[C@H](C)[C@H](C)O1 | 3.1 ± 0.3 |
| C/C=C/[C@H](C)[C@H](C)O | 13.5 ± 0.3 |
| C=C[C@@H](C)C[C@H](C)O | 16.1 ± 0.3 |

---

| isomer | energy |
|---|---|
| C/N=C1\C=C(N)C1C | 0.0 |
| CC/C(C=C=N)=N/C | 3.6 ± 0.6 |
| C/C=C(\N)C=C=NC | 6.0 ± 0.6 |
| C=NC1=C[C@H](N)[C@H]1C | 13.1 ± 0.6 |
| C=N[C@]12C[C@@]1(N)[C@@H]2C | 32.8 ± 0.6 |